Hydrogen transfer between molecules: 24 computed examples (electronic energies, gas phase; relative to the pair in contact; from a machine-learned potential)

barrier in kcal/mol
CCCC=O.[OH-] | CC/C=C/[O-].O | 0.4 ± 0.2
O=CCC(F)F.[C-]#N | C#N.[O-]/C=C\C(F)F | 9.0 ± 0.6
CC(C)CC=O.C[O-] | CC(C)C[C-]=O.CO | 11.8 ± 0.3
CN(C)CC=O.[F-] | CN(C)/C=C/[O-].F | 3.1 ± 0.5
CC(=O)C1CCC1.C[O-] | C=C([O-])C1CCC1.CO | 2.4 ± 0.4
CC(=O)C(C)C.C[O-] | C=C([O-])C(C)C.CO | 3.8 ± 0.3
CC#CC(C)=O.CC(=O)[O-] | C=C([O-])C#CC.CC(=O)O | 15.5 ± 0.4
O=CCc1ccncc1.[CH2-]C#N | CC#N.O=CCC1=C=C[N-]C=C1 | 19.9 ± 0.8
CC(=O)C(N)=O.C[S-] | CC(=O)C(=N)[O-].CS | 5.9 ± 0.6
O=CCc1ccc(Cl)cc1.[F-] | F.[O-]/C=C\c1ccc(Cl)cc1 | 1.8 ± 0.8
C=CCC(C)=O.[F-] | C=CCC(=C)[O-].F | 4.0 ± 0.5
C#CCC=O.C=C[O-] | C#C/C=C/[O-].CC=O | 11.1 ± 0.3
C=CCCC=O.[OH-] | O.[CH2-]/C=C/CC=O | 6.3 ± 0.3
C=C[O-].O=CCC1CO1 | C=CO.[O-]/C=C/C1CO1 | 9.2 ± 0.4
C[Si](C)(C)CC=O.[CH2-]C#N | CC#N.[CH2-][Si](C)(C)CC=O | 20.6 ± 0.7
O=CCO.[CH2-]C#N | CC#N.[O-]/C=C/O | 18.4 ± 0.5
CC(C)CC=O.[CH2-]C#N | CC#N.[CH2-]C(C)CC=O | 29.1 ± 0.6
COC(C)=O.[OH-] | O.[CH2-]OC(C)=O | 9.0 ± 0.2
CC=O.[O-]O | C=C[O-].OO | 0.6 ± 0.2
NCC=O.[F-] | F.N/C=C\[O-] | 3.1 ± 0.3
C=CC(C)=O.[CH2-]C#N | C=CC(=C)[O-].CC#N | 9.0 ± 0.6
CC#CCC=O.C[O-] | CO.[CH2-]C#CCC=O | 1.9 ± 0.3
O=CC[SiH3].[C-]#N | C#N.[O-]/C=C\[SiH3] | 8.6 ± 0.4
CC(=O)P(C)C.C[S-] | C=C([O-])P(C)C.CS | 14.0 ± 0.6